Computed reactions and their energies (electronic energies, gas phase; products apart; from a machine-learned potential, ±0.6 kcal/mol)

Reactant: O=S(=O)(O)COC(F)(F)F
Product: F.O=S1(=O)COC(F)(F)O1
Reaction energy: 12 kcal/mol

Reactant: O=S(=O)(O)COC(F)(F)F
Product: O=S1(=O)CO1.OC(F)(F)F
Reaction energy: 38 kcal/mol

Reactant: O=S(=O)(O)COC(F)(F)F
Product: O=S(O)(O)=COC(F)(F)F
Reaction energy: 53 kcal/mol

Reactant: O=S(=O)(O)COC(F)(F)F
Product: COC(F)(F)F.O=S(=O)=O
Reaction energy: 19 kcal/mol


Reactant: NC(=O)CS(=O)(=O)O
Product: N/C(O)=C/S(=O)(=O)O
Reaction energy: 15 kcal/mol

Reactant: NC(=O)CS(=O)(=O)O
Product: N=C(O)CS(=O)(=O)O
Reaction energy: 15 kcal/mol

Reactant: NC(=O)CS(=O)(=O)O
Product: N/C(O)=C\S(=O)(=O)O
Reaction energy: 19 kcal/mol

Reactant: NC(=O)CS(=O)(=O)O
Product: O=C1CS(=O)(O)(O)N1
Reaction energy: 57 kcal/mol

Reactant: NC(=O)CS(=O)(=O)O
Product: C=S(=O)(O)O.N=C=O
Reaction energy: 66 kcal/mol

Reactant: NC(=O)CS(=O)(=O)O
Product: NC(=O)C=S(=O)(O)O
Reaction energy: 46 kcal/mol

Reactant: NC(=O)CS(=O)(=O)O
Product: [NH3+]/C([O-])=C\S(=O)(=O)O
Reaction energy: 33 kcal/mol